Computed activation energies (gas phase, electronic energies; machine-learned potential, ±0.8 kcal/mol)

# CC(=O)C/C=C/C(O)[N+](=O)[O-]
→ CC(=O)C/C=C/C=O.O=NO: barrier 23 kcal/mol
→ CC(=O)CC(/C=C/O)ON=O: barrier 34 kcal/mol
→ CC(=O)CC(/C=C\O)ON=O: barrier 37 kcal/mol
→ CC(=O)C/C=C/C(O)ON=O: barrier 49 kcal/mol
→ CC(=O)CC=C=CO.O=NO: barrier 56 kcal/mol
→ CC(=O)CC1=CC(O)N(O)O1: barrier 64 kcal/mol